Calculated reactions, lowest barriers found (gas phase, no zero-point energy; reactants and products apart; closed-shell steps only; from a machine-learned potential)

From C1=CNOCC1.CPC=C=O
* CPCC(=O)C1C=NOCC1, ΔE -1.38 ± 0.03 eV; barrier 1.49 ± 0.03 eV  (addition)
* CP/C=C(/O)C1C=CCON1, ΔE -0.65 ± 0.03 eV; barrier 1.55 ± 0.03 eV  (addition)
* CP[C@@H](C=O)[C@@H]1C=CCON1, ΔE -0.80 ± 0.03 eV; barrier 2.10 ± 0.04 eV  (addition)

From CN[C@@H](F)C[C@H](O)F
* CN/C=C\C(O)F.F, ΔE 0.84 ± 0.02 eV; barrier 1.91 ± 0.02 eV  (loss of hydrogen fluoride)
* C/N=C/CC(O)F.F, ΔE 0.67 ± 0.02 eV; barrier 2.03 ± 0.02 eV  (loss of hydrogen fluoride)
* CNC(F)CC=O.F, ΔE 0.62 ± 0.02 eV; barrier 2.26 ± 0.02 eV  (loss of hydrogen fluoride)
* CNC(F)/C=C/O.F, ΔE 0.98 ± 0.02 eV; barrier 2.59 ± 0.02 eV  (loss of hydrogen fluoride)
* CN.OC(F)/C=C/F, ΔE 1.43 ± 0.02 eV; barrier 3.28 ± 0.02 eV  (loss of methylamine)
* CNC(F)/C=C/F.O, ΔE 1.12 ± 0.02 eV; barrier 3.57 ± 0.02 eV  (loss of water)
* CN[C@@H](F)[C@H](O)CF, ΔE 0.51 ± 0.02 eV; barrier 4.44 ± 0.02 eV

From C=C(S)CO.FC1=N[SiH2]1
* C=C(CO)S[SiH2]/N=C/F, ΔE -2.90 ± 0.03 eV; barrier 0.57 ± 0.03 eV
* OC[C-]1CC(F)=N[SiH2][SH+]1, ΔE -1.18 ± 0.03 eV; barrier 0.75 ± 0.03 eV
* F.N#C[SiH2]C/C(S)=C/O, ΔE -2.25 ± 0.03 eV; barrier 0.82 ± 0.03 eV

From FCC1CCC=NN1
* C=CCF.C=CN=N, ΔE 2.05 ± 0.02 eV; barrier 2.82 ± 0.03 eV  (retro-[4+2] cycloaddition)
* C=C1CCC=NN1.F, ΔE 0.38 ± 0.02 eV; barrier 2.89 ± 0.02 eV  (loss of hydrogen fluoride)
* N=NCCC/C=C/F, ΔE 1.03 ± 0.02 eV; barrier 3.01 ± 0.02 eV
* FCC1CC[C]NN1, ΔE 1.79 ± 0.02 eV; barrier 3.47 ± 0.02 eV  ([1,2] hydrogen shift)

From C=NNSC=S.ClCC1=CON1
* C=NNSC([S-])/[NH+]=C(/C=O)CCl, ΔE -2.26 ± 0.04 eV; barrier 0.59 ± 0.04 eV

From [BH3-]/[NH+]=C(/C)C#C
* BNC(C)=C=C, ΔE -1.46 ± 0.02 eV; barrier 0.79 ± 0.02 eV  ([1,5] hydrogen shift)
* BN=C(C)C#C.[H][H], ΔE 1.09 ± 0.02 eV; barrier 1.92 ± 0.02 eV  (loss of hydrogen)

From O=C(S)/C=C\C(O)CCO
* OCC[C@@H]1C=C[C@@](O)(S)O1, ΔE 0.11 ± 0.03 eV; barrier 1.93 ± 0.03 eV
* O=C(S)C[C@@H]1OCC[C@@H]1O, ΔE -0.49 ± 0.03 eV; barrier 1.99 ± 0.03 eV
* O=C1S[C@@H]1C[C@@H](O)CCO, ΔE 0.25 ± 0.03 eV; barrier 2.45 ± 0.03 eV
* C=CC(O)/C=C\C(=O)S.O, ΔE 0.57 ± 0.03 eV; barrier 3.10 ± 0.03 eV  (loss of water)
* O=C(S)[C@@H]1C[C@@H](O)CCO1, ΔE -0.58 ± 0.03 eV; barrier 3.20 ± 0.03 eV

From C=C(O)O/N=C/OC
* CC(=O)O.COC#N, ΔE -1.91 ± 0.02 eV; barrier 0.97 ± 0.03 eV  (loss of acetic acid)
* CO/C=N/OC(C)=O, ΔE -1.03 ± 0.02 eV; barrier 2.15 ± 0.02 eV  ([1,3] hydrogen shift)